Easiest reactions found, calculated (gas phase, no zero-point energy; products apart; closed-shell steps only)

C=C(O)CB(N)CN

| product | barrier (kcal/mol) | reaction energy (kcal/mol) | kind |
|---|---|---|---|
| C=C=C.NCB(N)O | 55.4 ± 0.6 | +8.5 ± 0.6 |  |
| CC(=O)CB(N)CN | 57.0 ± 0.6 | -11.3 ± 0.6 | [1,3] hydrogen shift |
| C=C(C)O.N=BCN | 82.6 ± 0.6 | +39.0 ± 0.6 |  |
| C#CCB(N)CN.O | 86.3 ± 0.6 | +32.6 ± 0.6 | loss of water |
| C=C(C)OB(N)CN | 87.5 ± 0.6 | -21.0 ± 0.6 |  |
| NCB1CC(O)CN1 | 106.6 ± 0.6 | +2.6 ± 0.6 |  |

C=C(OF)OC(C)(O)CC

| product | barrier (kcal/mol) | reaction energy (kcal/mol) | kind |
|---|---|---|---|
| CCC(C)(O)OC(=O)CF | 7.3 ± 2.1 | -102.9 ± 0.7 | [1,3] shift of a group |
| CC(=O)OF.CCC(C)=O | 19.6 ± 0.7 | -16.1 ± 0.7 |  |
| C=C(O)CC.CC(=O)OF | 33.2 ± 0.7 | -4.4 ± 0.7 |  |
| C=C(O)OF.CCC(C)=O | 40.3 ± 0.7 | +10.0 ± 0.7 |  |

C[N+](C)([O-])CCS

| product | barrier (kcal/mol) | reaction energy (kcal/mol) | kind |
|---|---|---|---|
| C[N+](C)(O)CC[S-] | 6.1 ± 0.5 | +2.2 ± 0.5 | [1,5] hydrogen shift |
| C=CS.CN(C)O | 24.9 ± 0.5 | +6.7 ± 0.5 |  |
| CN(C)C(O)CS | 43.2 ± 0.5 | -47.2 ± 0.5 |  |
| [CH2-][N+](C)(O)CCS | 44.9 ± 0.5 | +37.5 ± 0.5 | [1,3] hydrogen shift |

C=CP(N=C)/C(C)=N/C

| product | barrier (kcal/mol) | reaction energy (kcal/mol) | kind |
|---|---|---|---|
| C=NP1[C@H](C)[C@]1(C)N=C | 49.7 ± 0.7 | -0.5 ± 0.6 |  |
| C=CP(N=C)C(=C)NC | 53.2 ± 0.6 | +1.4 ± 0.6 |  |
| C#C.C=N/P=C(\C)NC | 58.0 ± 0.7 | +36.6 ± 0.6 | loss of acetylene |
| C=C=NC.C=N/P=C/C | 61.3 ± 0.6 | +30.1 ± 0.6 |  |
| C=NP1CCN(C)C1=C | 70.1 ± 2.1 | -14.8 ± 0.7 |  |